Computed barriers and reaction energies (gas phase, no zero-point energy; reactants and products apart; closed-shell steps only)

CCO/C=[N:1]/[CH:2](C)[OH:3] → CCOC=[NH:1].C[CH:2]=[O:3] (loss of acetaldehyde): broken N1-C2, O3-H4; formed N1-H4; barrier 200 ± 2 kJ/mol   reaction energy +53 ± 2 kJ/mol

CC(O)/[N:4]=C/[O:3][CH2:2][CH3:1] → CC(O)[NH:4]C=[O:3].[CH2:1]=[CH2:2] (loss of ethylene): broken C1-H5, C2-O3; formed N4-H5; barrier 209 ± 2 kJ/mol   reaction energy +18 ± 2 kJ/mol

CCO/C=N/[CH:1]([CH3:2])[OH:3] → CCO/C=N/[CH:1]=[CH2:2].[OH2:3] (loss of water): broken C1-O3, C2-H4; formed O3-H4; barrier 298 ± 2 kJ/mol   reaction energy +64 ± 2 kJ/mol

CCO/C=N/[CH:1]([CH3:2])[OH:3] → CCO/C=N/[CH:1]=[O:3].[CH4:2] (loss of methane): broken C1-C2, O3-H4; formed C2-H4; barrier 379 ± 2 kJ/mol   reaction energy +29 ± 2 kJ/mol

C[C:1](C)=C1[NH:2][NH:3][CH2:4][O:5]1 → C[C:1]1(C)C(=[O:5])[NH:2]1.[NH:3]=[CH2:4] (fragmentation): broken N2-N3, C4-O5; formed C1-N2; barrier 214 ± 2 kJ/mol   reaction energy +66 ± 2 kJ/mol

OCC[CH:1]=[N+]=[N-:2].Oc1cc[cH:4][cH:3]c1 → OCC[C@@H:1]1N=[N:2][C@@H:3]2C=C(O)C=C[C@H:4]12 ([3+2] cycloaddition): formed C1-C4, N2-C3; barrier 116 ± 4 kJ/mol   reaction energy -32 ± 4 kJ/mol

OCC[CH:1]=[N+]=[N-:2].O[c:3]1cccc[cH:4]1 → OCC[C@H:1]1N=[N:2][C@H:4]2C=CC=C[C@@:3]12O ([3+2] cycloaddition): formed C1-C3, N2-C4; barrier 122 ± 4 kJ/mol   reaction energy -17 ± 4 kJ/mol

OCCC=[N+]=[N-:1].Oc1ccc[cH:3][cH:2]1 → OCC/C=N/[N:1]1[C@H:2]2C(O)=CC=C[C@@H:3]12 (cycloaddition): formed N1-C2, N1-C3; barrier 180 ± 4 kJ/mol   reaction energy +89 ± 4 kJ/mol

CCO[C@H:1]([C@@H](C)CC)[O:2][PH2:3] → CCO[CH2:1]C(C)CC.[O:2]=[PH:3] (fragmentation): broken C1-O2, P3-H4; formed C1-H4; barrier 258 ± 3 kJ/mol   reaction energy +80 ± 3 kJ/mol

CC[O:1][C@@H:2](OP)[C@@H:3](C)CC → CC/[C:3](C)=[CH:2]\OP.CC[OH:1] (loss of ethanol): broken O1-C2, C3-H4; formed O1-H4; barrier 299 ± 3 kJ/mol   reaction energy +86 ± 3 kJ/mol

CC[C@H](C)[C@H](OP)[O:3][CH2:2][CH3:1] → CC[C@H](C)[C@H](OP)[OH:3].[CH2:1]=[CH2:2] (loss of ethylene): broken C1-H4, C2-O3; formed O3-H4; barrier 304 ± 3 kJ/mol   reaction energy +76 ± 3 kJ/mol

CC[C@@H](C)[C@@H:3](OP)[O:2][CH2:1]C → CCC(C)[C:3](OP)=[O:2].C[CH3:1] (loss of ethane): broken C1-O2, C3-H4; formed C1-H4; barrier 372 ± 9 kJ/mol   reaction energy -51 ± 3 kJ/mol

CC[C@@:2]1(C#[CH:1])CC[C@@H:3]1[CH3:4] → CC[C:2](=C=[CH2:1])CC[CH:3]=[CH2:4] (rearrangement): broken C2-C3, C4-H5; formed C1-H5; barrier 188 ± 2 kJ/mol   reaction energy -5 ± 2 kJ/mol

C#C[C@:1]1(CC)[CH2:2][CH2:3][C@@H:4]1C → C#C[C:1](CC)=[CH2:2].C[CH:4]=[CH2:3] (retro-[2+2] cycloaddition): broken C1-C4, C2-C3; barrier 311 ± 9 kJ/mol   reaction energy +87 ± 2 kJ/mol

C#[C:1][C@@:2]1(CC)[C@@H](C)C[CH2:3]1 → C#[CH:1].CC[C:2]1=[CH:3]CC1C (loss of acetylene): broken C1-C2, C3-H4; formed C1-H4; barrier 437 ± 2 kJ/mol   reaction energy +131 ± 2 kJ/mol

C=C(Cl)C(/C=C\[CH3:2])=[O:1] → C=C(Cl)/C(=C/C=[CH2:2])[OH:1] ([1,5] hydrogen shift): broken C2-H3; formed O1-H3; barrier 128 ± 2 kJ/mol   reaction energy +22 ± 2 kJ/mol

O=C([C:2](Cl)=[CH2:1])/[CH:3]=C\[CH3:4] → O=C1[C@@:2](Cl)([CH3:1])[C@H:3]1C=[CH2:4] (rearrangement): broken C4-H5; formed C1-H5, C2-C3; barrier 232 ± 2 kJ/mol   reaction energy +105 ± 2 kJ/mol

C=C(Cl)C(=[O:1])/[CH:2]=C\C → C=C(Cl)C([OH:1])=[C:2]=CC ([1,3] hydrogen shift): broken C2-H3; formed O1-H3; barrier 299 ± 2 kJ/mol   reaction energy +92 ± 2 kJ/mol